Easiest reactions found, calculated (gas phase, no zero-point energy; products apart; ±0.6 kcal/mol)

reaction, barrier, reaction energy (kcal/mol)
C[C@H](Cl)[C@H](C)C(C)(N)N>>C=CC(C)C(C)(N)N.Cl,53.4,18.3
C[C@H](Cl)[C@H](C)C(C)(N)N>>C=C(N)[C@@H](C)[C@H](C)Cl.N,69.3,11.9
C[C@H](Cl)[C@H](C)C(C)(N)N>>C/C(N)=C(\C)C(C)Cl.N,72.7,10.5